Ring closure (ring of 6), calculated (gas phase, electronic energies; ±3 kJ/mol)

reaction energy in kJ/mol
C/C=N\C=C(\F)C=O>>CC1N=CC(F)=CO1  -25
CCSCCSC1=CN1>>CC[S+]1CCS[C-]2NC21  86
C=C(Cl)C(=O)C/C=N/C>>C[N+]1=CCC([O-])=C(Cl)C1  96
C=C/C(=C\C=N)C(Br)CO>>OCC(Br)C1=CCNC=C1  -62
C=C=C=c1c(=C)cnoc1=O>>O=c1oncc2c1C#CCC2  37